Computed barriers and reaction energies (gas phase, no zero-point energy; products apart; machine-learned potential)

CC[CH2:1][C:2](C#N)(CCN)[Br:3]>>CC/[CH:1]=[C:2](/C#N)CCN.[BrH:3]
broken C1–H4, C2–Br3; formed Br3–H4
barrier 53.2 ± 0.7 kcal/mol, energy change 14.2 ± 0.7 kcal/mol

CCCC(Br)(CC[NH2:3])[C:1]#[N:2]>>CCCC1(Br)CC[NH:3][C:1]1=[NH:2]
broken N3–H4; formed C1–N3, N2–H4
barrier 65.2 ± 0.7 kcal/mol, energy change -10.9 ± 0.7 kcal/mol

CCCC(Br)(C#[N:1])CC[NH2:2]>>CCCC1(Br)[C][NH:1][NH:2]CC1
broken N2–H3; formed N1–N2, N1–H3
barrier 88.2 ± 0.7 kcal/mol, energy change 54.9 ± 0.7 kcal/mol

CCCC(Br)(C#N)[CH2:1][CH2:2][NH2:3]>>CCCC(Br)(C#N)[CH3:1].[CH2:2]=[NH:3]
broken C1–C2, N3–H4; formed C1–H4
barrier 110.2 ± 0.7 kcal/mol, energy change 21.0 ± 0.7 kcal/mol


CCP[C@@:1]1([C@H](C)N)N[CH2:2]1>>CCP/[C:1](=[NH+]\[CH2-:2])C(C)N
broken C1–C2
barrier 43.0 ± 0.6 kcal/mol, energy change 15.8 ± 0.6 kcal/mol

CC[PH:1][C@:2]1([C@H](C)N)C[NH:3]1>>CC/[P:1]=[C:2](/C[NH2:3])C(C)N
broken P1–H4, C2–N3; formed N3–H4
barrier 45.7 ± 0.6 kcal/mol, energy change -7.4 ± 0.6 kcal/mol

CCP[C@:1]1([C@H](C)N)[CH2:2][NH:3]1>>CCP/[C:1](C(C)N)=[N:3]\[CH3:2]
broken C1–C2, N3–H4; formed C2–H4
barrier 67.2 ± 0.6 kcal/mol, energy change -10.1 ± 0.6 kcal/mol

CCP[C@]1([C@H:1]([CH3:2])[NH2:3])CN1>>CCPC1([CH:1]=[CH2:2])CN1.[NH3:3]
broken C1–N3, C2–H4; formed N3–H4
barrier 74.5 ± 0.6 kcal/mol, energy change 19.0 ± 0.6 kcal/mol

CCP[C@:1]1([C@H](C)N)[CH2:2][NH:3]1>>CCP/[C:1](C(C)N)=[N:3]/[CH3:2]
broken C1–C2, N3–H4; formed C2–H4
barrier 96.7 ± 2.1 kcal/mol, energy change -5.9 ± 0.6 kcal/mol